Isomers, calculated energies in kJ/mol (gas phase, electronic energies; best shapes found; from a machine-learned potential, ±3 kJ/mol)

isomer,energy
O=CC1=CNC=C(F)O1,0
O/C=C1\C=NC=C(F)O1,12
O=C[C@@]12CN=C[C@]1(F)O2,19

isomer,energy
CN1CSC(=S)C1(F)F,0
CC(F)(NC=S)C(F)=S,31
CC1(F)C(=S)SCN1F,176
CC(F)(C=S)N(F)C=S,275